Calculated reaction energies (gas phase, electronic energies; products apart; machine-learned potential, ±0.019 eV)

**CC(C)[C@@H]1CCC=C1[C@@H]1CO1**
* CC(C)C1CCC=C1CC=O, energy change -0.97 eV
* C1=C(C2CO2)CCC1.C=CC, energy change 1.08 eV  (loss of propene)
* CC(=O)C1=CCCC1C(C)C, energy change -1.38 eV